Computed reactions, easiest found (gas phase, no zero-point energy; relative to separate molecules; products apart, ions in contact; from a machine-learned potential)

product, barrier, reaction energy (kcal/mol)

Start: CN[C@@]1(NC=S)CC[C@]1(O)Cl
C[NH2+][C-](CCC(=O)Cl)NC=S	40.0 ± 0.8	32.6 ± 0.8
CNC1(NC=S)CCC1=O.Cl	43.5 ± 0.8	13.0 ± 0.8  (loss of hydrogen chloride)
CNC1(/[NH+]=C/S)CCC1=O.[Cl-]	57.7 ± 0.9	7.8 ± 0.8  (loss of chloride)
CCC(NC)(NC=S)C(=O)Cl	77.7 ± 0.8	-11.8 ± 0.8

* * *

Start: N=N[SiH2]C=O.SCC1CS1
N#N.OC=[SiH2].SCC1CS1	24.2 ± 0.7	-21.2 ± 0.7  (loss of nitrogen)
O=C[SiH2]/N=N/CC(S)CS	40.6 ± 0.7	-21.7 ± 0.7
C[C@@H](CS)S[Si@@H](C=O)N=N	54.5 ± 0.7	-44.8 ± 0.7

* * *

Start: S=NC1OCCO1
O=CCO/C=N\S	34.9 ± 2.1	-14.6 ± 2.1
C1=NSOCCO1	51.2 ± 2.1	-13.4 ± 2.1  ([1,3] shift of a group)

* * *

Start: C=CCC(=O)N(O)CC
CCN1OC(C)CC1=O	48.6 ± 0.6	-14.3 ± 0.6
C=C.C=CC/C(O)=N\O	59.5 ± 0.7	29.9 ± 0.6  (loss of ethylene)
C=CCC(=O)[NH+]([O-])CC	61.0 ± 0.6	28.0 ± 0.6  ([1,2] hydrogen shift)
C=C/C=C(/O)N(O)CC	61.1 ± 0.6	18.1 ± 0.6  ([1,3] hydrogen shift)
C=CCC(=O)/N=C/C.O	69.7 ± 0.7	-18.9 ± 0.6  (loss of water)
C=CCC(=O)/N=C\C.O	69.8 ± 0.6	-17.6 ± 0.6  (loss of water)
CCN1OCCCC1=O	71.5 ± 0.7	-10.7 ± 0.6
C=C.C=CCC(=O)NO	86.4 ± 0.6	23.6 ± 0.6  (loss of ethylene)